Computed reactions and barriers (electronic energies, gas phase; reactants and products apart; ±0.7 kcal/mol)

reactant: ClC(C(Cl)=[O:4])=[CH2:3].N[S:1][SiH2:2]O
product: N[S:1][CH2:3]/C(Cl)=C(/Cl)[O:4][SiH2:2]O
bonds: broken S1–Si2; formed S1–C3, Si2–O4
reaction energy: -23.0 kcal/mol
barrier: 16.5 kcal/mol

reactant: ClC(C(Cl)=[O:3])=[CH2:2].NS[SiH2:1]O
product: NS[SiH:1](O)[O:3]/C(Cl)=C(/Cl)[CH3:2]
bonds: broken Si1–H4; formed Si1–O3, H4–C2
reaction energy: -44.6 kcal/mol
barrier: 21.9 kcal/mol

reactant: C=C(Cl)[C:2](Cl)=[O:3].O[SiH2]S[NH2:1]
product: C=C(Cl)[C:2](Cl)([NH:1]S[SiH2]O)[OH:3]
bonds: broken N1–H4; formed N1–C2, H4–O3
reaction energy: -9.3 kcal/mol
barrier: 32.3 kcal/mol

reactant: ClC(C(Cl)=[O:3])=[CH2:2].NS[SiH2:1]O
product: NS[SiH:1](O)[CH2:2]/C(Cl)=C(/Cl)[OH:3]
bonds: broken Si1–H4; formed Si1–C2, H4–O3
reaction energy: -19.9 kcal/mol
barrier: 41.4 kcal/mol

reactant: CC1=C[CH2:1][C:2](Cl)([Cl:3])NC1=O
product: Cc1c[cH:1][c:2](Cl)[nH]c1=O.[ClH:3]
bonds: broken C1–H4, C2–Cl3; formed Cl3–H4
reaction energy: 0.4 kcal/mol
barrier: 31.7 kcal/mol

reactant: CC1=CC[C:1](Cl)([Cl:2])[NH:3]C1=O
product: CC1=CC[C:1](Cl)=[N:3]C1=O.[ClH:2]
bonds: broken C1–Cl2, N3–H4; formed Cl2–H4
reaction energy: 17.6 kcal/mol
barrier: 35.3 kcal/mol

reactant: CC1=CCC(Cl)(Cl)[NH:1]C1=[O:2]
product: CC1=CCC(Cl)(Cl)[N:1]=C1[OH:2]
bonds: broken N1–H3; formed O2–H3
reaction energy: 11.0 kcal/mol
barrier: 45.5 kcal/mol

reactant: CC1=C[CH2:1]C(Cl)(Cl)[NH:2]C1=O
product: CC1=C([O-])[NH2+:2]C(Cl)(Cl)[CH:1]=C1
bonds: broken C1–H3; formed N2–H3
reaction energy: 41.4 kcal/mol
barrier: 67.2 kcal/mol

reactant: CC1=C[CH2:1]C(Cl)(Cl)NC1=[O:2]
product: CC1=C([OH:2])NC(Cl)(Cl)[CH:1]=C1
bonds: broken C1–H3; formed O2–H3
reaction energy: 18.3 kcal/mol
barrier: 103.0 kcal/mol